[R]CC#N with cyclopentadiene ([4+2] cycloaddition): calculated barriers against R (gas phase, electronic energies; relative to separate molecules; lowest routes found; machine-learned potential, ±0.7 kcal/mol)

R = hydroxymethyl: C1=CCC=C1.N#CCCO → OCCC1=N[C@@H]2C=C[C@H]1C2

barrier relative to R = H, reaction energy (kcal/mol)
carboxy: -4.1, -6.7
formyl: -3.5, -5.5
amino: -1.9, -3.1
H: 0.0, -1.4
mercapto: -2.8, -6.3
hydroxymethyl: 0.5, -5.4
fluoromethyl: -1.1, -4.1
acetoxy: -4.9, -6.5
trifluoromethyl: -3.6, -6.7
(R = H: 28.4 kcal/mol)